Computed reactions, easiest found (gas phase, electronic energies; products apart; closed-shell steps only; from a machine-learned potential, ±0.5 kcal/mol)

C=C(C)/C=C/N

| product | barrier (kcal/mol) | reaction energy (kcal/mol) | kind |
|---|---|---|---|
| CC1=CC(N)C1 | 39 | +14 | ring closure (ring of 4) |
| C=C(C)CC=N | 66 | +3 | [1,3] hydrogen shift |
| C=C(C)/[C-]=C/[NH3+] | 74 | +70 | [1,3] hydrogen shift |
| CC(C)=CC=N | 82 | -2 | [1,5] hydrogen shift |

---

N/C=C\CN

| product | barrier (kcal/mol) | reaction energy (kcal/mol) | kind |
|---|---|---|---|
| C=CC=N.N | 36 | +12 | loss of ammonia |
| N=CCCN | 71 | -1 | [1,3] hydrogen shift |

---

N/C=C/c1ccc(N)cc1

| product | barrier (kcal/mol) | reaction energy (kcal/mol) | kind |
|---|---|---|---|
| N=CCc1ccc(N)cc1 | 64 | +1 | [1,3] hydrogen shift |
| N=C1C=CC(/C=C/N)=CC1 | 82 | +26 | hydrogen shift |
| N=C/C=C1/C=CC(N)=CC1 | 93 | +27 | [1,5] hydrogen shift |

---

N/C=C\S

| product | barrier (kcal/mol) | reaction energy (kcal/mol) | kind |
|---|---|---|---|
| N=CCS | 37 | +2 |  |
| N=CC=S.[H][H] | 63 | +36 | loss of hydrogen |
| C=C=N.S | 90 | +27 | loss of hydrogen sulfide |